Hydrogen transfer between molecules, calculated barrier and reaction energy (gas phase, no zero-point energy; relative to the pair in contact; products in contact; from a machine-learned potential)

barrier, reaction energy in kcal/mol
CC(=O)OC(=O)Cc1ccncc1.[CH2-]C#N>>CC#N.CC(=O)O/C([O-])=C/c1ccncc1  5.9 ± 1.1  -31.8 ± 1.1
CC(=O)OC(=O)CS(C)(=O)=O.CC(=O)[O-]>>CC(=O)O.CC(=O)OC(=O)C=S(C)(=O)[O-]  9.0 ± 1.1  5.6 ± 1.1
C=C(C)CC(=O)OC(C)=O.CC(=O)[O-]>>C=C(C)CC(=O)OC(=C)[O-].CC(=O)O  14.6 ± 0.6  13.0 ± 0.6
C=CCC(=O)OC(C)=O.[CH2-]C#N>>C=[C-]CC(=O)OC(C)=O.CC#N  16.9 ± 0.8  12.9 ± 0.8
FCc1cccs1.[OH-]>>F[CH-]c1cccs1.O  8.6 ± 0.6  2.8 ± 0.6
CC(=O)OC(=O)CBr.[CH2-]C#N>>C=C([O-])OC(=O)CBr.CC#N  9.1 ± 0.8  -15.5 ± 0.8
C=C(C)CF.[OH-]>>C=C([CH2-])CF.O  7.6 ± 0.4  1.1 ± 0.4
FCc1ccncc1.[OH-]>>FCC1=C=C[N-]C=C1.O  7.0 ± 0.6  5.0 ± 0.6
CC(=O)OCF.[OH-]>>CC(=O)O[CH-]F.O  6.7 ± 0.5  6.0 ± 0.5
C=[NH2+].NCCF>>C=N.[NH3+]CCF  1.3 ± 0.4  -0.3 ± 0.4
FCCc1ccccc1.[CH2-]C#N>>CC#N.F[CH-]Cc1ccccc1  31.1 ± 0.8  26.2 ± 0.8
C=CCF.[CH2-]C#N>>CC#N.[CH-]=CCF  22.1 ± 0.5  19.0 ± 0.5
CC(=O)OC(=O)CCN.[NH4+]>>CC(=O)OC(=O)CC[NH3+].N  1.9 ± 0.7  0.3 ± 0.7
C#CCCC(=O)OC(C)=O.[CH2-]C#N>>C#CC/C=C(\[O-])OC(C)=O.CC#N  4.0 ± 0.9  -20.8 ± 0.9
CC(=O)OC(=O)CCO.C[S-]>>C=C([O-])OC(=O)CCO.CS  10.1 ± 0.8  3.8 ± 0.8
CC(=O)OC(=O)Cc1ccc(F)cc1.O=N[O-]>>CC(=O)O/C([O-])=C/c1ccc(F)cc1.O=NO  16.8 ± 1.2  10.5 ± 1.2
CP(C)CF.C[O-]>>CO.[CH2-]P(C)CF  7.1 ± 0.5  4.8 ± 0.5
CC(=O)OC(C)=O.[C-]#N>>C#N.C=C([O-])OC(C)=O  19.0 ± 0.6  6.0 ± 0.6
C=C(C)CF.C[O-]>>CO.[CH2-]/C(C)=C\F  8.6 ± 0.5  7.2 ± 0.5
COC(=O)CF.[CH2-]C#N>>CC#N.CO/C([O-])=C\F  9.2 ± 0.6  -5.2 ± 0.6
FCc1ccco1.[OH3+]>>FCC1C=CC=[O+]1.O  11.5 ± 0.6  -0.3 ± 0.6
C[O-].FCc1ccc(F)cc1>>CO.FCc1[c-]cc(F)cc1  6.7 ± 0.8  6.4 ± 0.8
C=CCF.[CH2-]C#N>>CC#N.[CH2-]/C=C/F  18.6 ± 0.5  11.7 ± 0.5
FCc1ccncc1.[CH2-]C#N>>CC#N.FCC1=C=C[N-]C=C1  20.6 ± 0.8  15.4 ± 0.8
C[O-].FCc1ccc(Cl)cc1>>CO.F[CH-]c1ccc(Cl)cc1  9.3 ± 0.8  4.5 ± 0.8